[1,2] shift of a group: 9 computed examples (electronic energies, gas phase; closed-shell steps only)

reaction energy, barrier in kcal/mol
Br[C@H]1OC2=C[C@H]1C2 | Br[C@H]1O[C][C@H]2C[C@H]21 | -55 ± 2 | 5 ± 2
CC[C@H](C)O[C@@H](S)CO | CCC(C)O[SH+][CH-]CO | 49 ± 1 | 83 ± 1
CC#CC(C)(N)[O-] | C/[C-]=C(\N)C(C)=O | -6 ± 1 | 31 ± 1
CON(F)SC | CO/N=S(\C)F | -17 ± 1 | 21 ± 1
CC(C)C(=S)N(F)S | CC(C)/C([S-])=N/[SH+]F | -27 ± 1 | 25 ± 1
CCOC(=N)BPC | CCO[C]NBPC | 6 ± 1 | 27 ± 1
C=C(N)C(S)Cl | C=C(N)[CH-][SH+]Cl | 26 ± 1 | 36 ± 1
CC#CB(C)C1(F)NO1 | CC#C[B-]1(C)O[NH+]=C1F | -6 ± 1 | 22 ± 1
COC[C@H](ON)[C@@H](C)[SiH3] | COC[C@H]([NH2+][O-])[C@@H](C)[SiH3] | 12 ± 1 | 56 ± 2